Calculated reaction path (electronic energies, gas phase; ±0.7 kcal/mol)

CSC1(C)OCN=C=C1C → C=O.CS/C(C)=C(/C)C#N (retro-[4+2] cycloaddition)

Start (Å)
C 2.565 0.230 0.068
S 1.285 1.434 0.455
C -0.189 0.553 -0.172
C -0.348 0.755 -1.665
O -1.345 1.184 0.420
C -1.485 1.102 1.823
N -0.761 -0.068 2.426
C -0.535 -0.874 1.517
C -0.293 -0.934 0.217
C -0.631 -2.031 -0.739
H 2.378 -0.704 0.592
H 2.634 0.055 -1.004
H 3.503 0.660 0.413
H -1.268 0.293 -2.018
H -0.378 1.821 -1.877
H 0.497 0.315 -2.190
H -1.011 1.956 2.303
H -2.551 1.074 2.033
H -0.707 -2.973 -0.200
H -1.582 -1.853 -1.242
H 0.134 -2.147 -1.506

Saddle point (Å), 10.2 kcal/mol above the start
C 2.662 0.335 0.142
S 1.259 1.422 0.460
C -0.053 0.422 -0.272
C -0.246 0.682 -1.739
O -1.437 1.166 0.373
C -1.539 1.230 1.663
N -0.775 -0.327 2.523
C -0.457 -0.885 1.516
C -0.245 -0.940 0.176
C -0.855 -2.008 -0.688
H 2.530 -0.617 0.647
H 2.801 0.183 -0.926
H 3.534 0.847 0.543
H -1.158 0.211 -2.101
H -0.292 1.752 -1.917
H 0.603 0.272 -2.288
H -0.835 1.843 2.219
H -2.547 1.133 2.045
H -0.930 -2.935 -0.127
H -1.859 -1.738 -1.023
H -0.247 -2.204 -1.571

Product (Å), -33.4 kcal/mol from the start
C 2.982 0.518 0.039
S 1.279 0.977 0.428
C 0.358 -0.184 -0.523
C 0.589 -0.200 -2.003
O -2.017 2.074 0.711
C -1.870 2.041 1.909
N -0.983 -0.832 2.651
C -0.769 -0.836 1.510
C -0.614 -0.899 0.085
C -1.647 -1.747 -0.605
H 3.182 -0.509 0.334
H 3.217 0.666 -1.011
H 3.602 1.186 0.633
H 0.249 -1.125 -2.461
H 0.063 0.635 -2.465
H 1.646 -0.085 -2.231
H -0.890 2.218 2.375
H -2.707 1.827 2.588
H -1.621 -2.767 -0.222
H -2.640 -1.345 -0.404
H -1.500 -1.768 -1.679

Changing bonds at start, saddle and product (Å; atoms numbered as listed): C3–O5 1.44, 1.70, 3.50; C6–N7 1.50, 1.94, 3.10


CC/C(OC)=C(\N)OCOC → CCC(COC)(OC)C(N)=O ([1,3] shift of a group)

Start (Å)
C -0.520 3.150 0.832
C -1.034 2.254 -0.294
C -0.728 0.812 -0.050
O -1.389 0.258 1.035
C -2.536 -0.489 0.650
C 0.156 0.058 -0.718
N 1.045 0.486 -1.715
O 0.317 -1.268 -0.421
C 1.189 -1.468 0.699
O 1.543 -2.795 0.764
C 2.393 -3.191 -0.297
H -0.907 2.800 1.787
H -0.837 4.182 0.689
H 0.568 3.126 0.878
H -0.626 2.580 -1.252
H -2.120 2.361 -0.370
H -3.020 -0.818 1.565
H -2.246 -1.353 0.054
H -3.231 0.132 0.079
H 1.101 -0.194 -2.460
H 0.832 1.398 -2.085
H 0.654 -1.220 1.613
H 2.063 -0.820 0.561
H 1.871 -3.150 -1.253
H 2.696 -4.212 -0.091
H 3.278 -2.551 -0.341

Saddle point (Å), 54.7 kcal/mol above the start
C -0.204 2.605 1.146
C -0.810 2.053 -0.147
C -0.772 0.559 -0.198
O -1.533 -0.052 0.801
C -2.648 -0.766 0.286
C -0.045 -0.228 -1.066
N 0.762 0.390 -2.056
O 0.055 -1.513 -1.006
C 1.237 -0.775 0.870
O 1.555 -1.983 1.090
C 2.435 -2.617 0.133
H -0.703 2.168 2.010
H -0.309 3.689 1.205
H 0.860 2.368 1.205
H -0.279 2.480 -0.998
H -1.848 2.394 -0.222
H -3.190 -1.166 1.141
H -2.313 -1.577 -0.359
H -3.303 -0.095 -0.275
H 0.952 -0.294 -2.775
H 0.376 1.232 -2.452
H 0.512 -0.361 1.556
H 1.846 -0.164 0.211
H 1.805 -2.942 -0.688
H 2.903 -3.438 0.661
H 3.170 -1.893 -0.214

Product (Å), -25.9 kcal/mol from the start
C -0.909 2.271 1.058
C -0.576 1.471 -0.194
C -0.160 0.011 0.088
O -1.001 -0.597 1.032
C -2.360 -0.749 0.664
C -0.113 -0.809 -1.216
N 0.465 -0.181 -2.283
O -0.496 -1.958 -1.287
C 1.235 0.008 0.737
O 1.732 -1.261 1.064
C 2.560 -1.843 0.077
H -1.706 1.798 1.627
H -1.230 3.275 0.784
H -0.049 2.368 1.718
H 0.239 1.973 -0.723
H -1.433 1.477 -0.871
H -2.860 -1.152 1.539
H -2.469 -1.442 -0.168
H -2.824 0.208 0.408
H 0.443 -0.675 -3.157
H 0.586 0.812 -2.305
H 1.143 0.552 1.676
H 1.933 0.544 0.084
H 2.008 -2.112 -0.822
H 2.974 -2.747 0.516
H 3.380 -1.168 -0.189

Changing bonds at start, saddle and product (Å; atoms numbered as listed): O8–C9 1.43, 2.34, 3.31; C3–C9 3.07, 2.64, 1.54


CSSC(C)O → CC=O.C[SH]=S (loss of acetaldehyde)

Start (Å)
C 0.394 2.606 0.046
S 0.486 1.219 1.207
S 1.535 -0.158 0.141
C 0.152 -1.160 -0.569
C -0.435 -2.093 0.468
O -0.826 -0.360 -1.167
H -0.204 3.372 0.536
H -0.079 2.298 -0.882
H 1.390 2.990 -0.149
H 0.636 -1.715 -1.373
H -1.230 -2.682 0.016
H -0.851 -1.514 1.294
H 0.328 -2.757 0.866
H -1.238 0.144 -0.456

Saddle point (Å), 30.2 kcal/mol above the start
C 0.682 2.593 -0.144
S 0.347 1.390 1.159
S 1.507 -0.171 0.757
C -0.421 -1.090 -0.547
C -0.567 -2.386 0.192
O -1.281 -0.181 -0.432
H -0.026 3.413 -0.037
H 0.567 2.099 -1.104
H 1.700 2.948 -0.012
H 0.216 -1.098 -1.435
H -1.315 -2.985 -0.334
H -0.917 -2.208 1.206
H 0.369 -2.938 0.217
H -0.802 0.806 0.491

Product (Å), 26.9 kcal/mol from the start
C 0.758 2.551 -0.032
S 0.636 1.386 1.338
S 1.852 -0.117 0.914
C -0.586 -1.123 -0.766
C -0.791 -2.381 0.012
O -1.255 -0.117 -0.615
H 0.024 3.341 0.117
H 0.581 2.009 -0.955
H 1.767 2.951 -0.004
H 0.183 -1.156 -1.551
H -1.241 -3.125 -0.649
H -1.449 -2.203 0.858
H 0.167 -2.769 0.350
H -0.590 0.941 0.961

Bond lengths, start to saddle to product (Å; atoms in order): S3–C4 1.85, 2.50, 3.13; O6–H14 0.96, 1.43, 2.01; S2–H14 2.63, 1.45, 1.36